Computed reactions, easiest found (gas phase, no zero-point energy; reactants and products apart; closed-shell steps only; machine-learned potential)

reaction, barrier, reaction energy (kJ/mol)
CC(=O)NCN=C=O.P >> CC(=O)NCN(P)C=O  237 ± 3  -85 ± 3
CC(=O)NCN=C=O.P >> CC(=O)NCNC(=O)P  249 ± 3  -81 ± 3
CC(=O)NCN=C=O.P >> CC(=O)NC/N=C/OP  277 ± 3  -24 ± 3
CC(=O)NCN=C=O.P >> CC(NCN=C=O)OP  295 ± 3  12 ± 3
CC(=O)/C=C/N=[N+]=[N-] >> CC(=O)C1C=N1.N#N  131 ± 9  -104 ± 2
CC(=O)/C=C/N=[N+]=[N-] >> CC(=O)C1C=NN=N1  134 ± 2  -9 ± 2
CC(=O)/C=C/N=[N+]=[N-] >> CC(=O)C=C=NN=N  280 ± 2  105 ± 2